Computed reactions, easiest found (electronic energies, gas phase; reactants and products apart; from a machine-learned potential)

# CC(=C=S)C1(OF)CO1

| product | barrier (eV) | reaction energy (eV) | kind |
|---|---|---|---|
| CC(=C=S)C(=O)OCF | 0.97 ± 0.09 | -4.90 ± 0.03 |  |
| CC1=C(OF)COC1=S | 1.31 ± 0.03 | -1.70 ± 0.03 | [1,3] shift of a group |

* * *

# C=C([SiH3])CO.NNC(N)C=O

| product | barrier (eV) | reaction energy (eV) | kind |
|---|---|---|---|
| C=C(CO)[SiH2]OCC(N)NN | 1.40 ± 0.03 | -1.85 ± 0.03 | addition |

* * *

# CC(O)N1BC1

| product | barrier (eV) | reaction energy (eV) | kind |
|---|---|---|---|
| CC1[OH+][BH-]2CN21 | 0.63 ± 0.02 | 0.50 ± 0.02 | ring closure (ring of 4) |
| C/C(O)=[N+]1\[BH2-]C1 | 1.11 ± 0.02 | -0.17 ± 0.02 | [1,3] hydrogen shift |
| C/C=N\BCO | 2.02 ± 0.02 | -0.85 ± 0.02 |  |
| B=NC.CC=O | 2.05 ± 0.02 | -0.26 ± 0.02 | loss of acetaldehyde |
| CC(O)[N+]1=C[BH2-]1 | 2.27 ± 0.02 | 0.70 ± 0.02 | [1,2] hydrogen shift |

* * *

# NC#CSNCN

| product | barrier (eV) | reaction energy (eV) | kind |
|---|---|---|---|
| N=CN.NC=C=S | 1.40 ± 0.02 | -0.37 ± 0.02 |  |
| N=C=C=S.NCN | 1.93 ± 0.02 | 0.78 ± 0.09 |  |
| N/C=[C-]/[S+]=N/CN | 2.32 ± 0.02 | 0.86 ± 0.02 | [1,4] hydrogen shift |
| NC1[C]SNCN1 | 2.46 ± 0.02 | 0.42 ± 0.02 |  |
| C=N.NC#CSN | 2.77 ± 0.02 | 0.85 ± 0.02 |  |
| N=C[C]SNCN | 3.20 ± 0.02 | 0.79 ± 0.02 | [1,2] hydrogen shift |